Calculated reaction path (gas phase, no zero-point energy; ±3 kJ/mol)

CCCC(=C=N)N(C)O → CCC/C(C#N)=N\C.O (loss of water)

21
reactant, positions in Å
C -0.9 -0.9 -2.8
C -0.5 -1.2 -1.3
C -0.2 0.1 -0.6
C 0.2 -0.1 0.9
C 0.1 -1.2 1.5
N -0.2 -2.2 2.1
N 0.8 1.0 1.6
C 0.0 2.2 1.6
O 2.0 1.4 1.0
H -0.1 -0.4 -3.3
H -1.8 -0.3 -2.8
H -1.1 -1.8 -3.3
H -1.3 -1.7 -0.8
H 0.4 -1.8 -1.3
H 0.7 0.6 -1.1
H -1.0 0.8 -0.6
H 0.6 -2.9 2.1
H -0.1 2.6 0.6
H -1.0 1.9 2.0
H 0.5 2.9 2.3
H 2.7 1.1 1.6

21
transition state, 161 kJ/mol above the reactant
C -1.6 -0.8 -2.6
C -1.0 -1.1 -1.2
C -0.6 0.2 -0.5
C -0.1 -0.1 0.8
C 0.2 -1.3 1.4
N 1.0 -2.0 1.9
N 0.5 0.8 1.7
C 0.7 2.1 1.2
O 2.4 0.2 1.6
H -0.9 -0.3 -3.3
H -2.5 -0.2 -2.5
H -1.9 -1.8 -3.1
H -1.7 -1.7 -0.6
H -0.1 -1.8 -1.4
H 0.2 0.7 -1.1
H -1.4 0.9 -0.5
H 1.9 -1.5 1.8
H 1.2 2.2 0.3
H -0.3 2.6 1.2
H 1.3 2.7 2.0
H 2.6 0.5 2.5

21
product, -235 kJ/mol relative to the reactant
C -1.8 -0.8 -2.6
C -1.1 -1.2 -1.4
C -0.6 0.1 -0.7
C 0.2 -0.2 0.6
C 0.4 -1.5 1.0
N 0.5 -2.6 1.3
N 0.8 0.7 1.3
C 0.7 2.1 0.9
O 3.0 0.4 3.2
H -1.2 -0.3 -3.3
H -2.7 -0.2 -2.4
H -2.2 -1.7 -3.2
H -1.7 -1.8 -0.7
H -0.2 -1.8 -1.6
H 0.0 0.7 -1.3
H -1.4 0.7 -0.4
H 3.0 -0.4 3.7
H 1.3 2.3 0.1
H -0.4 2.4 0.6
H 1.0 2.7 1.7
H 2.2 0.4 2.7

Changing bonds at start, saddle and product (Å; atoms numbered as listed): N6–H17 1.02, 1.08, 4.10; N7–O9 1.45, 1.97, 2.93; O9–H17 4.71, 1.80, 0.96


OC\C=C/C=C/C=C/Cl → O/C=C/C=C\C/C=C/Cl ([1,5] hydrogen shift)

18
reactant, positions in Å
C -2.4 1.6 1.3
C -2.3 0.4 0.7
C -1.2 -0.0 -0.0
C -0.4 0.8 -0.7
C 0.8 0.4 -1.5
C 1.7 -0.5 -1.1
Cl -3.9 2.1 2.2
C 1.7 -1.3 0.1
O 3.1 -1.5 0.5
H -1.6 2.3 1.4
H -3.2 -0.3 0.8
H -0.9 -1.1 -0.0
H -0.7 1.8 -0.8
H 1.0 1.0 -2.4
H 2.6 -0.7 -1.8
H 1.1 -0.8 0.9
H 1.3 -2.3 -0.1
H 3.1 -2.1 1.3

18
transition state, 138 kJ/mol above the reactant
C -1.9 1.5 1.4
C -1.9 0.2 0.9
C -0.9 -0.2 -0.0
C -0.5 0.6 -1.1
C 0.8 0.5 -1.6
C 1.7 -0.3 -1.1
Cl -3.1 2.1 2.5
C 1.5 -1.2 -0.0
O 2.6 -1.4 0.8
H -1.1 2.2 1.2
H -2.7 -0.4 1.3
H -1.0 -1.3 -0.3
H -1.1 1.5 -1.3
H 1.1 1.2 -2.4
H 2.8 -0.1 -1.3
H 0.4 -0.6 0.5
H 0.9 -2.1 -0.2
H 2.4 -2.2 1.3

18
product, -5 kJ/mol relative to the reactant
C -2.2 1.7 1.1
C -2.0 0.4 1.1
C -1.0 -0.3 0.3
C -0.4 0.5 -0.9
C 0.9 0.6 -1.2
C 2.0 -0.1 -0.6
Cl -3.3 2.5 2.1
C 2.0 -1.4 -0.3
O 3.1 -2.0 0.2
H -1.6 2.4 0.4
H -2.6 -0.2 1.8
H -1.5 -1.2 -0.1
H -1.2 1.1 -1.4
H 1.1 1.2 -2.0
H 2.9 0.4 -0.5
H -0.2 -0.7 0.9
H 1.1 -2.1 -0.5
H 2.9 -3.0 0.3

Changing bonds at start, saddle and product (Å; atoms numbered as listed): C8–H16 1.09, 1.41, 2.60; C3–H16 2.61, 1.41, 1.09


CN1[C@H](Cl)[C@@]1(F)S → CNC(Cl)C(F)=S

12
reactant, positions in Å
C 1.3 0.9 0.1
N -0.0 0.4 -0.3
C -1.1 0.1 0.6
Cl -0.8 0.1 2.4
C -0.4 -0.9 -0.2
F 0.4 -1.8 0.5
S -1.1 -1.8 -1.6
H 1.6 0.4 1.0
H 2.0 0.8 -0.7
H 1.2 2.0 0.4
H -2.1 0.4 0.4
H -1.1 -0.7 -2.4

12
transition state, 131 kJ/mol above the reactant
C -0.9 0.7 -0.9
N -0.5 -0.3 0.0
C 0.3 0.0 1.2
Cl 0.6 1.7 1.5
C 1.0 -0.7 0.1
F 1.9 -0.0 -0.6
S 0.9 -2.5 0.2
H -1.8 1.2 -0.5
H -0.1 1.4 -1.1
H -1.2 0.2 -1.9
H 0.0 -0.5 2.1
H -0.5 -1.6 0.1

12
product, -87 kJ/mol relative to the reactant
C -0.8 0.8 -1.0
N -0.9 -0.3 -0.1
C 0.1 -0.5 0.9
Cl 0.5 1.1 1.9
C 1.4 -0.9 0.3
F 1.9 -0.1 -0.6
S 2.2 -2.2 0.7
H -0.6 1.8 -0.6
H -0.1 0.6 -1.8
H -1.8 0.9 -1.5
H -0.2 -1.2 1.6
H -1.8 -0.3 0.4

Changing bonds at start, saddle and product (Å; atoms numbered as listed): N2–C5 1.42, 1.50, 2.44; S7–H12 1.34, 1.68, 4.49; N2–H12 2.57, 1.31, 1.01